Computed reactant, transition state and product (electronic energies, gas phase; machine-learned potential, ±0.4 kcal/mol)

NCC(N)=C=S → NCC([S-])=C=[NH2+] ([1,2] shift of a group)

12
reactant, positions in Å
N -0.75 1.29 -1.21
C -0.95 0.07 -0.44
C 0.20 -0.30 0.46
N 1.42 -0.58 -0.21
C 0.08 -0.25 1.77
S -0.07 -0.13 3.33
H 0.15 1.24 -1.68
H -0.70 2.08 -0.59
H -1.12 -0.75 -1.13
H -1.86 0.18 0.15
H 2.19 -0.72 0.43
H 1.33 -1.41 -0.78

12
transition state, 40.0 kcal/mol above the reactant
N -0.88 1.02 -0.98
C -1.20 0.14 0.02
C 0.77 -0.76 0.36
N 1.68 -0.21 -0.44
C 0.05 -0.65 1.41
S -0.68 -0.88 2.83
H -0.39 0.62 -1.77
H -0.47 1.89 -0.69
H -1.69 -0.77 -0.30
H -1.66 0.61 0.88
H 2.28 0.51 -0.07
H 2.10 -0.79 -1.15

12
product, 17.8 kcal/mol relative to the reactant
N -1.12 0.96 -1.13
C -1.40 0.20 0.07
C 0.85 -0.87 -0.08
N 2.04 -0.36 0.03
C -0.20 -0.40 0.76
S -0.12 -0.71 2.38
H -0.68 0.39 -1.83
H -0.50 1.74 -0.93
H -2.08 -0.62 -0.19
H -1.92 0.82 0.80
H 2.26 0.35 0.72
H 2.81 -0.75 -0.48

Changing bonds at start, saddle and product (Å; atoms numbered as listed): C2–C3 1.51, 2.20, 2.49; C2–C5 2.46, 2.03, 1.51


C=CB(S)[C@@H]1N[C@@H]1C → C=C/[B-](S)=C\[NH+]=C/C (ring opening)

18
reactant, positions in Å
C -2.18 -0.41 1.36
C -1.42 -0.75 0.31
B -0.90 0.23 -0.78
S -1.87 1.64 -1.32
C 0.48 0.08 -1.48
N 1.36 -1.11 -1.28
C 1.76 0.16 -0.71
C 1.81 0.36 0.78
H -2.48 -1.12 2.11
H -2.51 0.62 1.51
H -1.12 -1.80 0.26
H -2.97 1.40 -0.59
H 0.55 0.45 -2.50
H 0.97 -1.68 -0.54
H 2.59 0.62 -1.25
H 2.74 -0.05 1.18
H 0.98 -0.13 1.27
H 1.78 1.42 1.03

18
transition state, 43.4 kcal/mol above the reactant
C -2.34 -0.68 1.39
C -1.50 -0.86 0.36
B -1.08 0.22 -0.68
S -2.08 1.67 -1.06
C 0.23 0.10 -1.45
N 1.20 -0.89 -1.26
C 2.17 -0.09 -0.68
C 2.00 0.67 0.60
H -2.57 -1.47 2.09
H -2.81 0.27 1.57
H -1.05 -1.85 0.28
H -3.16 1.36 -0.33
H 0.51 0.79 -2.23
H 0.97 -1.82 -0.93
H 3.14 -0.08 -1.15
H 2.84 0.43 1.27
H 1.07 0.41 1.09
H 2.02 1.76 0.47

18
product, 0.8 kcal/mol relative to the reactant
C -2.89 -1.58 0.82
C -1.78 -1.24 0.15
B -1.37 0.22 -0.25
S -2.62 1.49 -0.60
C 0.06 0.63 -0.35
N 1.05 -0.24 -0.01
C 2.36 -0.07 0.00
C 2.95 1.23 -0.39
H -3.12 -2.61 1.09
H -3.61 -0.83 1.12
H -1.12 -2.07 -0.10
H -3.70 0.69 -0.59
H 0.41 1.61 -0.67
H 0.72 -1.14 0.29
H 2.95 -0.91 0.31
H 4.03 1.21 -0.29
H 2.56 2.04 0.24
H 2.69 1.49 -1.42

Bond lengths, start to saddle to product (Å; atoms in order): C5–C7 1.50, 2.09, 2.43


FC1=CC1S → C=C(F)C=S

8
reactant, positions in Å
F -1.27 1.16 1.44
C -0.81 0.34 0.53
C -0.64 -0.88 0.13
C -0.01 0.26 -0.69
S 1.77 0.54 -0.73
H -0.73 -1.94 0.22
H -0.43 0.52 -1.65
H 1.98 0.29 0.56

8
transition state, 28.8 kcal/mol above the reactant
F -1.65 0.90 0.88
C -0.65 0.13 0.39
C -0.36 -1.14 0.58
C 0.11 0.63 -0.69
S 1.80 0.64 -0.91
H -1.03 -1.94 0.87
H -0.43 1.14 -1.49
H 2.07 -0.08 0.19

8
product, -40.8 kcal/mol relative to the reactant
F -1.74 0.49 0.30
C -0.47 0.09 0.11
C -0.01 -0.99 0.73
C 0.25 0.97 -0.81
S 1.79 0.79 -1.27
H -0.64 -1.57 1.38
H -0.34 1.80 -1.18
H 1.01 -1.29 0.55

Bond lengths, start to saddle to product (Å; atoms in order): C3–C4 1.54, 2.23, 2.50; S5–H8 1.34, 1.34, 2.87; C3–H8 2.90, 2.68, 1.08